Calculated reactions, lowest barriers found (electronic energies, gas phase; products apart; closed-shell steps only)

reaction, barrier, reaction energy (eV)
C=C=C(C)[C@H]1[C@H](C)[C@@H]1Cl>>C=C1C(C)=C[C@@H](Cl)[C@H]1C  2.19 ± 0.09  -1.84 ± 0.03
C=C=C(C)[C@H]1[C@H](C)[C@@H]1Cl>>C=C/C(C)=C\C(Cl)=C\C  2.29 ± 0.09  -1.02 ± 0.03
C=C=C(C)[C@H]1[C@H](C)[C@@H]1Cl>>C#C/C(C)=C\C(Cl)CC  2.33 ± 0.09  -0.42 ± 0.03
C=C=C(C)[C@H]1[C@H](C)[C@@H]1Cl>>CC#CC.CC1=CC1Cl  2.84 ± 0.03  1.72 ± 0.03
C=C=C(C)[C@H]1[C@H](C)[C@@H]1Cl>>C#C/C(C)=C/C(Cl)CC  3.13 ± 0.03  -0.34 ± 0.03
C[C@@H]1[C@@H](C)CON[C@H]1C>>C[C@H]([C@@H](C)C=O)[C@H](C)N  2.68 ± 0.09  -1.23 ± 0.03
C[C@@H]1[C@@H](C)CON[C@H]1C>>C=C[C@H](C)[C@@H](C)CON  3.23 ± 0.03  0.95 ± 0.03
C[C@@H]1[C@@H](C)CON[C@H]1C>>C/C=N/OCC(C)CC  4.02 ± 0.09  0.35 ± 0.03